Calculated reactions, lowest barriers found (gas phase, no zero-point energy; reactants and products apart; closed-shell steps only)

product, barrier, reaction energy (kcal/mol)

From CC1(SN)CCC1
C=C.C=C(C)SN	63.0 ± 2.1	22.4 ± 0.5
CCCC(C)=S=N	76.0 ± 0.5	11.8 ± 0.5

* * *

From C=CO.CC1CO1
C=COCC(C)O	47.3 ± 0.3	-29.7 ± 0.3
CC1(CCO)CO1	99.1 ± 0.6	-23.2 ± 0.3

* * *

From BO.CS(=O)(=O)C1CO1
C[SH](=O)(OBO)C1CO1	27.8 ± 0.7	18.1 ± 0.6
CS(=O)(=O)C1C[OH+][BH2-]O1	29.5 ± 0.7	-30.1 ± 0.6
CC(OBO)S(C)(=O)=O	37.1 ± 0.7	-81.5 ± 0.6
COC(BO)S(C)(=O)=O	45.3 ± 0.7	-39.8 ± 0.6
BOCC(O)S(C)(=O)=O	47.2 ± 0.6	-30.2 ± 0.6
CS(=O)C1CO1.OBO	58.1 ± 0.7	-36.7 ± 0.6

* * *

From PC1(CNN=S)CN1
PC1(C/N=N/S)CN1	29.9 ± 0.6	1.5 ± 0.6
[S-][NH+]1NCC2(CN2)P1	34.5 ± 2.1	4.3 ± 0.6
NCC(=P)CNN=S	46.5 ± 0.6	-9.6 ± 0.6
PC12CNN(S)N1C2	51.2 ± 0.6	20.8 ± 0.6
SN1NCC2(CN2)P1	55.9 ± 2.1	-5.0 ± 0.6
NC/C(P)=C/NN=S	61.1 ± 0.6	-12.2 ± 0.6

* * *

From CBC.OCCC1CO1
CB(C)COCCCO	36.9 ± 0.6	-32.8 ± 0.6
C=O.CB(C)CCCO	37.0 ± 0.6	-22.1 ± 0.6

* * *

From CC[C@H](C)[C@@H](C)COC
C.CC[C@H](C)[C@@H](C)C=O	90.8 ± 2.0	-2.6 ± 0.4
C.CC[C@@H]1COC[C@@H]1C	110.3 ± 2.0	1.1 ± 0.4
C=CCC.CCCOC	112.7 ± 0.4	23.6 ± 0.4

* * *

From CC/C(=N/PC)[SiH2]CNC
CCC#[N+][P-]C.CNC[SiH3]	49.0 ± 0.7	41.5 ± 0.7
CCC1N=[PH](C)[SiH]1CNC	55.0 ± 0.8	15.8 ± 0.7
CCC(/N=P\C)[SiH2]CNC	56.4 ± 0.7	0.7 ± 0.7
C/C=C(/NPC)[SiH2]CNC	66.8 ± 0.7	-2.5 ± 0.7
C.CC/C(N=P)=[SiH]/CNC	79.5 ± 0.8	38.4 ± 0.8

* * *

From BC.c1ccc(C2CO2)cc1
CB[C@H]1C=CC=C[C@@H]1[C@H]1CO1	16.6 ± 0.8	1.6 ± 0.8
CB[C@H]1C=CC([C@H]2CO2)=CC1	17.0 ± 0.8	2.1 ± 0.8
CB[C@H]1C=C([C@H]2CO2)C=CC1	17.6 ± 0.8	1.6 ± 0.8
CB[C@]1([C@@H]2CO2)C=CC=CC1	19.7 ± 0.8	3.6 ± 0.8
CBC(OC)c1ccccc1	30.7 ± 0.8	-33.9 ± 0.8
CB[C@H]1C=CCC=C1[C@H]1CO1	38.6 ± 0.8	-0.3 ± 0.8
CB[C@H]1C=CCC([C@H]2CO2)=C1	39.7 ± 0.8	0.6 ± 0.8
CB[C@@H]1C=C[C@@H]([C@H]2CO2)C=C1	39.9 ± 0.8	2.8 ± 0.8
CBC1(C2CO2)C=CCC=C1	41.1 ± 0.8	2.2 ± 0.8
BCC1(C2CO2)C=CCC=C1	58.1 ± 0.8	14.7 ± 0.8
BC[C@H]1C=CCC=C1[C@@H]1CO1	59.5 ± 0.8	12.5 ± 0.8
BC[C@@H]1C=C[C@@H]([C@H]2CO2)C=C1	60.0 ± 0.8	15.3 ± 0.8